Computed reactions and their energies (electronic energies, gas phase; products apart; closed-shell steps only; ±0.6 kcal/mol)

# N#CC1(/C=C/CCl)CCC1
1. C=CC(C)(C#N)/C=C/CCl; energy change -2.2 kcal/mol

* * *

# N=C1[C@@H](N)C=C[C@]1(F)Cl
1. N[C@]12N[C@H]1C=C[C@]2(F)Cl; energy change 15.5 kcal/mol
2. F.N=C1C(Cl)=C=CC1N; energy change 68.2 kcal/mol  (loss of hydrogen fluoride)
3. N=C1[C@H]2N[C@H]2C[C@]1(F)Cl; energy change 13.9 kcal/mol
4. NC1=C(N)C(F)(Cl)C=C1; energy change -1.7 kcal/mol  ([1,3] hydrogen shift)